Calculated barriers (gas phase, electronic energies; relative to separate molecules; ±0.8 kcal/mol)

reaction, barrier (kcal/mol)
CCO.Cc1ccc(C#N)cc1 >> CCOC(=N)c1ccc(C)cc1  53.9
CCO.Cc1ccc(C#N)cc1 >> CCOC1(C#N)C=CC(C)=CC1  70.8
CCO.Cc1ccc(C#N)cc1 >> C[C@@H]1C=C[C@@](C#N)(CCO)C=C1  77.8
CCO.Cc1ccc(C#N)cc1 >> CCON[C]c1ccc(C)cc1  79.7